Ring closure (ring of 4): 12 computed examples (gas phase, no zero-point energy; closed-shell steps only; from a machine-learned potential)

barrier, reaction energy in kcal/mol
C=C=C(C=C)C(Cl)=C=S → C=CC1=C(Cl)C(=S)C1=C: 17.1 ± 0.6, -23.4 ± 0.6
C=C=C(C=C)C(Cl)=C=S → C=C1CC=C1C(Cl)=C=S: 33.4 ± 0.7, -8.2 ± 0.6
C=C=C=NC(=C)C → C=C=C1CC(C)=N1: 35.2 ± 0.5, -2.8 ± 0.5
O=NC(=S)NSS → SSNC1=NOS1: 35.9 ± 2.1, 8.8 ± 0.6
C=C(N)C(=C)CC(C)N(C)S → CC(CC1=C(N)CC1)N(C)S: 39.9 ± 0.8, 3.0 ± 0.8
C=C(C)/C(=C\C)C(N)SC → CS[C@H](N)C1=C(C)C[C@@H]1C: 46.6 ± 0.7, 5.2 ± 0.7
CC#CC1(C)CSN1C → CC1=[C-]C2(C)CS[N+]12C: 48.5 ± 0.7, 42.6 ± 0.6
C/C=C(\C=O)SCO → CC1OC=C1SCO: 50.6 ± 0.6, 22.2 ± 0.6
C=CC(=C)C(C)(F)NCC → CCNC(C)(F)C1=CCC1: 51.8 ± 0.7, 8.6 ± 0.7
C=C1COCCC=N1 → C1CC2CC(=N2)CO1: 53.1 ± 0.6, 27.6 ± 0.6
S=C1CC(Cl)CC=N1 → Cl[C@H]1CC2=N[C@@H](C1)S2: 59.4 ± 0.6, 48.4 ± 0.6
CC1=CCCC(Br)C1=O → CC1=C2O[C@H]1CC[C@H]2Br: 92.4 ± 0.6, 70.6 ± 0.6